Calculated reactions and barriers (electronic energies, gas phase; relative to separate molecules; ±0.8 kcal/mol)

C/C([NH2:1])=[CH:2]/CS.CSC[C:3]#[N:4] → CSC[C:3]([CH:2](CS)C(C)=[NH:1])=[NH:4] (addition): broken N1–H5; formed C2–C3, H5–N4; activation energy 38 kcal/mol; ΔE -11 kcal/mol

CSC[C:3]#[N:4].N/C([CH3:1])=[CH:2]\CS → CSC/[CH:3]=[N:4]/[CH:2](CS)C(N)=[CH2:1] (addition): broken C1–H5; formed C2–N4, H5–C3; activation energy 45 kcal/mol; ΔE 3 kcal/mol

C/C([NH2:1])=[CH:2]/CS.CSC[C:3]#[N:4] → CSC/[CH:3]=[N:4]/[CH:2](CS)C(C)=[NH:1] (addition): broken N1–H5; formed C2–N4, H5–C3; activation energy 47 kcal/mol; ΔE -4 kcal/mol